Calculated reactions, lowest barriers found (gas phase, no zero-point energy; reactants and products apart; from a machine-learned potential)

# CN.COCCC(C)=O
1. CNC(C)(O)CCOC; Ea = 143 ± 3 kJ/mol   energy change -50 ± 3 kJ/mol  (addition)
2. C.CNC(=O)CCOC; Ea = 277 ± 3 kJ/mol   energy change -76 ± 3 kJ/mol

---

# BC.COCc1ccc(C)cc1
1. CB[C@H]1C=C(C)C=C[C@@H]1COC; Ea = 76 ± 4 kJ/mol   energy change -1 ± 4 kJ/mol  (addition)
2. CBC1C=C(C)CC=C1COC; Ea = 158 ± 4 kJ/mol   energy change -10 ± 4 kJ/mol  (addition)
3. BC.C=O.Cc1ccc(C)cc1; Ea = 323 ± 4 kJ/mol   energy change 33 ± 4 kJ/mol  (loss of formaldehyde)

---

# BC.COCC1CC1
1. BCOCC1CC1.C; Ea = 137 ± 2 kJ/mol   energy change -4 ± 2 kJ/mol
2. BCCC(C)COC; Ea = 210 ± 2 kJ/mol   energy change -118 ± 2 kJ/mol
3. BCCCCCOC; Ea = 362 ± 9 kJ/mol   energy change -112 ± 2 kJ/mol

---

# BC.COCOc1ccccc1
1. CBC1C=CCC=C1OCOC; Ea = 169 ± 4 kJ/mol   energy change -4 ± 4 kJ/mol  (addition)
2. CBC1C=CCC(OCOC)=C1; Ea = 194 ± 4 kJ/mol   energy change -8 ± 4 kJ/mol  (addition)
3. CBC1(OCOC)C=CCC=C1; Ea = 195 ± 4 kJ/mol   energy change 22 ± 4 kJ/mol  (addition)
4. C[BH-]1[O+](C)COC12C=CCC=C2; Ea = 197 ± 4 kJ/mol   energy change -21 ± 4 kJ/mol

---

# BC.CCCOC
1. BCCCOC.C; Ea = 134 ± 2 kJ/mol   energy change -3 ± 2 kJ/mol

---

# BC.COCCN
1. CBC(CN)OC.[H][H]; Ea = 110 ± 2 kJ/mol   energy change 21 ± 2 kJ/mol